Calculated reaction path (electronic energies, gas phase; ±0.6 kcal/mol)

CC(Cl)(NF)OCCO → C/C(=N/F)OCCO.Cl (loss of hydrogen chloride)

Reactant (Å):
C 1.363 1.865 -0.441
C 0.675 0.564 -0.789
Cl 1.938 -0.602 -1.431
N -0.298 0.868 -1.816
F -0.752 -0.331 -2.414
O 0.122 0.063 0.354
C -0.711 -1.103 0.267
C -0.892 -1.576 1.684
O -1.539 -0.610 2.488
H 0.614 2.584 -0.115
H 2.058 1.672 0.369
H 1.912 2.254 -1.294
H 0.203 1.300 -2.589
H -0.219 -1.864 -0.339
H -1.666 -0.831 -0.180
H 0.082 -1.846 2.102
H -1.525 -2.462 1.688
H -1.016 0.192 2.440

Transition state (Å), 22.5 kcal/mol above it:
C 1.309 1.949 -0.382
C 0.286 0.918 -0.672
Cl 2.193 -0.787 -1.801
N -0.093 0.835 -1.953
F -1.108 -0.068 -2.193
O -0.266 0.342 0.326
C -0.849 -1.014 0.229
C -0.769 -1.568 1.624
O -1.596 -0.864 2.527
H 0.813 2.782 0.117
H 2.060 1.514 0.267
H 1.768 2.292 -1.303
H 0.761 0.494 -2.485
H -0.233 -1.573 -0.472
H -1.876 -0.914 -0.105
H 0.271 -1.589 1.956
H -1.136 -2.592 1.591
H -1.184 -0.019 2.715

Product (Å), at -1.4 kcal/mol:
C 1.646 1.425 -0.219
C 0.601 0.413 -0.551
Cl 2.529 1.103 -4.082
N 0.531 0.070 -1.787
F -0.503 -0.855 -2.033
O -0.105 0.037 0.507
C -1.093 -1.024 0.493
C -1.502 -1.191 1.933
O -2.144 -0.041 2.442
H 1.162 2.315 0.181
H 2.309 1.022 0.543
H 2.215 1.688 -1.104
H 1.656 0.614 -3.259
H -0.647 -1.934 0.102
H -1.937 -0.723 -0.118
H -0.630 -1.458 2.535
H -2.223 -2.005 1.996
H -1.513 0.681 2.406

Bond lengths, start to saddle to product (Å; atoms in order): C2–Cl3 1.83, 2.80, 4.08; N4–H13 1.02, 1.06, 1.93; Cl3–H13 2.82, 2.04, 1.30